Easiest reactions found, calculated (gas phase, electronic energies; products apart; from a machine-learned potential, ±3 kJ/mol)

reaction, reaction energy, barrier (kJ/mol)
N/C(O)=N\C(F)C1CC1>>F.N=C(O)/N=C/C1CC1,73,83
N/C(O)=N\C(F)C1CC1>>NC(=O)NC(F)C1CC1,-56,145
N/C(O)=N\C(F)C1CC1>>N.O=C=NC(F)C1CC1,46,202
N/C(O)=N\C(F)C1CC1>>N=C=NC(F)C1CC1.O,113,280
NSC1=CC1>>C=C[C]SN,19,118